Lowest calculated barriers found (gas phase, no zero-point energy; reactants and products apart; closed-shell steps only; from a machine-learned potential)

From CS[C@@]1(C)ON[C@](C)(N)S1
* CSC1(C)ON=C(C)S1.N, barrier 56.2 ± 0.7 kcal/mol   ΔE = +4.5 ± 0.7 kcal/mol
* C=C(ONC(C)(N)S)SC, barrier 63.7 ± 0.7 kcal/mol   ΔE = +23.2 ± 0.7 kcal/mol

* * *

From CO[C@@]1(O)C=C[C@H]1ON
* CO/C(O)=C\C=C\ON, barrier 30.9 ± 0.6 kcal/mol   ΔE = -9.2 ± 0.6 kcal/mol
* CO.NOC1C=CC1=O, barrier 47.7 ± 0.6 kcal/mol   ΔE = +9.7 ± 0.6 kcal/mol
* C=O.NOC1CC=C1O, barrier 51.9 ± 0.6 kcal/mol   ΔE = +14.5 ± 0.6 kcal/mol
* COC1(O)C=CC1.N=O, barrier 52.4 ± 0.6 kcal/mol   ΔE = +27.0 ± 2.1 kcal/mol
* C=CC(ON)C(=O)OC, barrier 57.5 ± 0.7 kcal/mol   ΔE = -29.4 ± 0.6 kcal/mol

* * *

From C=C[C@@]12C[C@@H]1O2.SSC/N=C/Br
* SS/C=N/[C@H](Br)CC[C@@]12C[C@@H]1O2, barrier 32.4 ± 0.9 kcal/mol   ΔE = -28.7 ± 0.8 kcal/mol
* C[C@H]([C@@H](Br)/N=C/SS)[C@@]12C[C@@H]1O2, barrier 34.6 ± 0.8 kcal/mol   ΔE = -30.0 ± 0.8 kcal/mol
* C[C@@H]([C@H](Br)/N=C\SS)[C@@]12C[C@@H]1O2, barrier 36.4 ± 0.9 kcal/mol   ΔE = -29.1 ± 0.8 kcal/mol

* * *

From C/N=C(/S)Cl
* CN=C=S.Cl, barrier 24.3 ± 0.3 kcal/mol   ΔE = -1.8 ± 0.4 kcal/mol
* CNC(=S)Cl, barrier 29.7 ± 0.4 kcal/mol   ΔE = -10.7 ± 0.3 kcal/mol
* C/N=C\SCl, barrier 54.1 ± 0.5 kcal/mol   ΔE = +7.8 ± 0.4 kcal/mol
* SCl.[C-]#[N+]C, barrier 75.1 ± 0.5 kcal/mol   ΔE = +30.9 ± 0.3 kcal/mol
* CCl.N#CS, barrier 82.1 ± 0.4 kcal/mol   ΔE = +8.8 ± 0.4 kcal/mol